Calculated relative energies of isomers, kcal/mol (gas phase, no zero-point energy; best shapes found; ±0.7 kcal/mol)

CN1P[C@@](C)(O)S[C@]1(O)Cl < CC(=O)SC(O)(Cl)N(C)P < CC(=O)[N+](C)(P)C(O)([S-])Cl
0, 4, 34

---

COC(C)(F)OC(S)=C=N < COC(C)(F)OC([S-])=C=[NH2+] < CO[C@@](C)(F)O[C@@]1(S)C=N1 < CO[C@@](C)(F)O[C@]1(S)C=N1
0, 7, 10, 11

---

CC[C@@H]1C[C@@H](O)OC[C@@H]1C < CCC[C@@]1(C)CO[C@H](C)O1 < CCC[C@@]1(C)CO[C@@]1(C)O < CC/C=C(/C)COC(C)O
0, 7, 15, 18

---

COC(O)C(C)=O < CC(=O)C(C)OO < C=C(O)C(C)OO
0, 52, 65

---

CC[C@@]1(O)OCS[C@H]1OC < CCC(=O)C(OC)SCO < C/C=C(\O)C(OC)SCO
0, 7, 14

---

C[C@@]12CP(CN1)[C@](C)(Cl)O2 < C=C(Cl)P(C)CNC(C)=O < CC1=NCP(C)C(C)(Cl)O1 < C=C1NCP(C)C(C)(Cl)O1 < C=C(O)NCP(C)C(=C)Cl < C=NC(=C)OC(C)(Cl)PC
0, 5, 7, 22, 31, 44